Computed reactions and their energies (gas phase, electronic energies; relative to separate molecules; closed-shell steps only; ±0.8 kcal/mol)

C#CB(O)O.c1c[nH]cn1
- OB(O)/C=C\c1cnc[nH]1: reaction energy -36.9 kcal/mol

* * *

C#Cc1ccccc1.c1c[nH]cn1
- C1=N[C@@H]2C=C(c3ccccc3)[C@H]1N2: reaction energy -7.6 kcal/mol
- C#CC1=C[C@@H]2C=C[C@H]1[C@@H]1NC=N[C@H]21: reaction energy +16.7 kcal/mol
- C#CC1=C[C@@H]2C=C[C@H]1[C@H]1NC=N[C@@H]21: reaction energy +17.5 kcal/mol
- C#C[C@@]12C=CC=C[C@@H]1[C@H]1C=N[C@@H]2N1: reaction energy +33.0 kcal/mol
- C=C(c1ccccc1)C1C=NC=N1: reaction energy -19.7 kcal/mol
- C=C(c1ccccc1)n1ccnc1: reaction energy -34.7 kcal/mol
- C1=NC=NC1/C=C/c1ccccc1: reaction energy -20.1 kcal/mol
- C#CC1=C[C@@H]2C=C[C@H]1[C@@H]1NC=CN21: reaction energy +41.0 kcal/mol
- C#Cc1ccccc1C1N=CCN1: reaction energy +4.3 kcal/mol

* * *

C#Cc1ccco1.c1c[nH]cn1
- C1=N[C@@H]2C=C(c3ccco3)[C@H]1N2: reaction energy -10.5 kcal/mol
- C1=C[C@@H]2NC=N[C@@H]2[C@H]2C=COC=12: reaction energy +15.1 kcal/mol
- C1=C[C@@H]2N=CN[C@@H]2[C@@H]2C=COC=12: reaction energy +15.8 kcal/mol
- C1=C[C@@H]2N=CN[C@@H]2[C@H]2C=COC=12: reaction energy +15.5 kcal/mol
- C=C(c1ccco1)C1C=NC=N1: reaction energy -23.3 kcal/mol
- C#C[C@@]1([C@H]2C=NC=N2)CC=CO1: reaction energy +13.2 kcal/mol
- C#CC1(c2c[nH]cn2)C=CCO1: reaction energy -0.7 kcal/mol
- C=C=C1OC=CC1c1ncc[nH]1: reaction energy -7.8 kcal/mol

* * *

C#C.c1c[nH]cn1
- C1=C[C@@H]2N=C[C@H]1N2: reaction energy -7.0 kcal/mol
- C=CC1C=NC=N1: reaction energy -21.4 kcal/mol
- C#CC1C=NCN1: reaction energy +4.5 kcal/mol
- C=Cn1ccnc1: reaction energy -36.6 kcal/mol

* * *

C#Cc1cccs1.c1c[nH]cn1
- C1=C[C@@H]2NC=N[C@@H]2[C@H]2C=CSC=12: reaction energy +16.2 kcal/mol
- C#C[C@@]12SC=C[C@@H]1[C@H]1C=N[C@@H]2N1: reaction energy +18.0 kcal/mol
- C1=C[C@@H]2N=CN[C@@H]2[C@@H]2C=CSC=12: reaction energy +16.1 kcal/mol
- C1=C[C@@H]2N=CN[C@@H]2[C@H]2C=CSC=12: reaction energy +16.2 kcal/mol
- C#C[C@@]12C=C[C@@H](S1)[C@H]1NC=N[C@H]12: reaction energy +12.5 kcal/mol
- C#C[C@@]12SC=C[C@@H]1[C@@H]1N=C[C@H]2N1: reaction energy +17.9 kcal/mol
- C=C(c1cccs1)C1C=NC=N1: reaction energy -21.1 kcal/mol
- C=C(c1cccs1)n1ccnc1: reaction energy -35.0 kcal/mol
- C(=Cc1c[nH]cn1)=C1CC=CS1: reaction energy -8.7 kcal/mol
- C=C=C1SC=CC1c1ncc[nH]1: reaction energy -7.1 kcal/mol

* * *

C#CCC(=O)O.c1c[nH]cn1
- O=C(O)C=C=CC1CN=CN1: reaction energy -7.5 kcal/mol

* * *

C#CC1CO1.c1c[nH]cn1
- C(=CC1CNC=N1)=C1CO1: reaction energy +4.3 kcal/mol
- C=C(C1CO1)n1ccnc1: reaction energy -37.1 kcal/mol
- C#C[C@@H](O)C[C@H]1C=NC=N1: reaction energy -24.8 kcal/mol

* * *

C#CN(C)C.c1c[nH]cn1
- C=C(N(C)C)n1ccnc1: reaction energy -42.2 kcal/mol
- CN(C)C#CC1C=NCN1: reaction energy +3.9 kcal/mol

* * *

C#CCC#N.c1c[nH]cn1
- N#CCC1=C[C@@H]2N=C[C@H]1N2: reaction energy -9.6 kcal/mol
- C#CCC1=N[C@@H]2N=C[C@H]1N2: reaction energy +19.6 kcal/mol
- C#CCC1=N[C@@H]2C=N[C@H]1N2: reaction energy +19.9 kcal/mol
- N#CC=C=CC1CNC=N1: reaction energy -7.1 kcal/mol
- C#CCC(=N)C1C=NC=N1: reaction energy +6.2 kcal/mol
- C=C(CC#N)C1C=NC=N1: reaction energy -24.1 kcal/mol
- C=C(CC#N)n1ccnc1: reaction energy -36.3 kcal/mol
- C#CCC(=N)n1ccnc1: reaction energy -9.8 kcal/mol

* * *

C#CN.c1c[nH]cn1
- NC1=C[C@@H]2C=N[C@H]1N2: reaction energy -11.8 kcal/mol
- NC1=C[C@@H]2N=C[C@H]1N2: reaction energy -11.9 kcal/mol
- N=C=CC1CNC=N1: reaction energy -15.4 kcal/mol
- C=C(N)C1C=NC=N1: reaction energy -27.9 kcal/mol
- NC#CC1N=CCN1: reaction energy +5.0 kcal/mol
- N[C]Cc1ncc[nH]1: reaction energy -15.4 kcal/mol

* * *

C#CP(C)C.c1c[nH]cn1
- CP(C)C1=C[C@@H]2C=N[C@H]1N2: reaction energy -5.0 kcal/mol
- CP(C)C#CC1C=NCN1: reaction energy +3.6 kcal/mol
- CP(C)/C=C/n1ccnc1: reaction energy -33.0 kcal/mol

* * *

C#Cc1ccncc1.c1c[nH]cn1
- C1=C[C@@H]2N=CN[C@@H]2[C@@H]2C=NC=CC=12: reaction energy +24.2 kcal/mol
- C=C(c1ccncc1)C1C=NC=N1: reaction energy -20.2 kcal/mol
- C#CC1=CCN=CC1c1c[nH]cn1: reaction energy +5.9 kcal/mol